Computed reactions and their energies (gas phase, electronic energies; products apart; closed-shell steps only; ±3 kJ/mol)

product, reaction energy (kJ/mol)

CC1(O)CC/C(=N\SN)C1
CC1(O)CCC(=N)C1.N=S	+162
CC1(O)C=C(NSN)CC1	+20
C=C(O)CCC(=C)NSN	+88
C=C1CC/C(=N\SN)C1.O	+72
CC/C(CC(C)=O)=N\SN	+20
C.NS/N=C1\CCC(=O)C1	+44

C=CCN(C)CF
C/N=C/F.C=CC	+49
C=CCF.C=NC	+94
C=CC.C=NCF	+69
C/N=C\F.C=CC	+45

O=CO[C@H](C=O)[C@@H]1CC=NN1
O=CO/C=C/O.c1cn[nH]c1	+35
C1=NN=CC1.O=CO/C=C\O	+111
O=C[C@H]1O[C@H](O)N2N=CC[C@@H]12	+8
O=CO[C@@H]1CO[C@H]2C[C@@H]1N=N2	+15
O=C[C@H]1O[C@H](O)[C@H]2C[C@@H]1N=N2	+45
O=CO[C@H](C=O)[C@@H]1C=C[N-][NH2+]1	+149